Isomers by computed energy, kcal/mol (gas phase, no zero-point energy; best shapes found; machine-learned potential, ±0.6 kcal/mol)

isomer,energy
CC(=O)C(=C=O)C=N,0
CC(=O)C1=CNC1=O,12
N=CC1C(=O)CC1=O,15
CC(=O)C([C]N)=C=O,28
C=C([O-])C(=C=O)C=[NH2+],39

---

isomer,energy
CC/C=C1\SC1=C=N,0
CCC#CSC#CN,12
CCC1=[C-][S+]=C=C1N,30
CCC#CS[C]C=N,35
CC=C=C=[S+]/[C-]=C/N,43